Lowest calculated barriers found (gas phase, no zero-point energy; relative to separate molecules; products apart, ions in contact; closed-shell steps only; machine-learned potential)

From CCC(/C=C(/C)Cl)=C(/C)N
- CCC1=C[C@@](C)(Cl)[C@@]1(C)N: reaction energy 32 ± 3 kJ/mol, barrier 167 ± 3 kJ/mol  (ring closure (ring of 4))
- C=C(N)/C(=C\C(C)Cl)CC: reaction energy 10 ± 3 kJ/mol, barrier 176 ± 3 kJ/mol  ([1,5] hydrogen shift)
- CCC(/C=C(/C)Cl)C(C)=N: reaction energy -6 ± 3 kJ/mol, barrier 267 ± 3 kJ/mol  ([1,3] hydrogen shift)
- CC=C=C(CC)C(C)=[NH2+].[Cl-]: reaction energy 188 ± 3 kJ/mol, barrier 278 ± 3 kJ/mol  (loss of chloride)
- C=C=C/C(CC)=C(\C)N.Cl: reaction energy 128 ± 3 kJ/mol, barrier 283 ± 3 kJ/mol  (loss of hydrogen chloride)
- C.C=C(/C=C(/C)Cl)C(C)=N: reaction energy 72 ± 3 kJ/mol, barrier 297 ± 3 kJ/mol  (loss of methane)
- CCC1=CC(C)(Cl)CC1=N.[H][H]: reaction energy 48 ± 3 kJ/mol, barrier 402 ± 9 kJ/mol  (loss of hydrogen)
- C=C(Cl)/C=C(\CC)C(C)N: reaction energy 38 ± 3 kJ/mol, barrier 402 ± 3 kJ/mol  ([1,5] hydrogen shift)
From N[C@@]1(C=O)C[C@H](S)O1
- C=C(N)C=O.O=CS: reaction energy -5 ± 2 kJ/mol, barrier 145 ± 2 kJ/mol  (retro-[2+2] cycloaddition)
- NC(O)(C=O)CC=S: reaction energy -31 ± 2 kJ/mol, barrier 162 ± 2 kJ/mol
- CC(N)(C=O)OC=S: reaction energy -43 ± 2 kJ/mol, barrier 314 ± 2 kJ/mol
From O[C@@H]1CO[C@H]1CF
- C=CO.O=CCF: reaction energy 23 ± 2 kJ/mol, barrier 276 ± 2 kJ/mol  (retro-[2+2] cycloaddition)
- OCC(O)/C=C/F: reaction energy -39 ± 2 kJ/mol, barrier 288 ± 2 kJ/mol
- C=C1OCC1O.F: reaction energy 35 ± 2 kJ/mol, barrier 291 ± 2 kJ/mol  (loss of hydrogen fluoride)
- C=O.O/C=C/CF: reaction energy 35 ± 2 kJ/mol, barrier 298 ± 2 kJ/mol  (retro-[2+2] cycloaddition)
- FCC1=CCO1.O: reaction energy 75 ± 2 kJ/mol, barrier 333 ± 2 kJ/mol  (loss of water)
- O=CCOCCF: reaction energy -27 ± 2 kJ/mol, barrier 347 ± 2 kJ/mol
- COC(C=O)CF: reaction energy -25 ± 2 kJ/mol, barrier 353 ± 2 kJ/mol
- O[C-]1C[OH+]C1CF: reaction energy 357 ± 2 kJ/mol, barrier 382 ± 2 kJ/mol  (hydrogen shift)
From C/C=C(\F)C1(OCN)CNO1
- C/C=C(\F)C(=O)CNOCN: reaction energy -76 ± 3 kJ/mol, barrier 181 ± 3 kJ/mol
- C/C=C(\F)C(=O)OCN.C=N: reaction energy -178 ± 3 kJ/mol, barrier 206 ± 9 kJ/mol  (retro-[2+2] cycloaddition)
- CC[C@@]1(F)N2C[C@@]1(OCN)O2: reaction energy 73 ± 3 kJ/mol, barrier 404 ± 3 kJ/mol
From C=C(ON)C(C)COS
- C[C@@H]1COS[C@@]1(C)ON: reaction energy -82 ± 3 kJ/mol, barrier 146 ± 3 kJ/mol
- C[C@@H]1COSC[C@H]1ON: reaction energy -89 ± 3 kJ/mol, barrier 290 ± 9 kJ/mol
From CCC(O)=C(C)C
- CCC(=O)C(C)C: reaction energy -48 ± 1 kJ/mol, barrier 257 ± 1 kJ/mol  ([1,3] hydrogen shift)
- C=C(C)C(=O)CC.[H][H]: reaction energy 93 ± 1 kJ/mol, barrier 265 ± 1 kJ/mol  (loss of hydrogen)
- CC.CC(C)=C=O: reaction energy 75 ± 1 kJ/mol, barrier 378 ± 1 kJ/mol  (loss of ethane)
From C#CC1=C(O)[C@@H](C)C[C@@H](C)O1
- C=C=C1O[C@H](C)C[C@H](C)C1=O: reaction energy -20 ± 2 kJ/mol, barrier 156 ± 2 kJ/mol  ([1,5] hydrogen shift)
- C#C/C(O)=C(\O)C(C)/C=C/C: reaction energy 69 ± 2 kJ/mol, barrier 337 ± 2 kJ/mol
- C[C@@H]1C[C@H](C)[C@H]2OC=C=C2O1: reaction energy 105 ± 2 kJ/mol, barrier 361 ± 2 kJ/mol
- C#CC(=C=O)OC(C)CCC: reaction energy 117 ± 2 kJ/mol, barrier 417 ± 2 kJ/mol
From CSC1(C(=S)Cl)COC=CO1
- CSC1=C(Cl)SC(C=O)OC1: reaction energy -42 ± 3 kJ/mol, barrier 121 ± 3 kJ/mol  ([3,3] sigmatropic shift)
- C=S.S/C(Cl)=C1\COC=CO1: reaction energy 125 ± 3 kJ/mol, barrier 160 ± 3 kJ/mol
- C/[S+]=C(/CO/C=C\[O-])C(=S)Cl: reaction energy 136 ± 9 kJ/mol, barrier 180 ± 9 kJ/mol  (ring opening)
From NC1C=C(Cl)C1.OC1(F)ONO1
- N[C@H]1C[C@@](Cl)(OC2(F)ONO2)C1: reaction energy -77 ± 4 kJ/mol, barrier 191 ± 4 kJ/mol  (addition)
- N[C@@H]1C[C@@H](Cl)[C@@H]1OC1(F)ONO1: reaction energy -79 ± 4 kJ/mol, barrier 203 ± 4 kJ/mol  (addition)
- NC1CC(Cl)=CN1OC(O)(O)F: reaction energy -349 ± 4 kJ/mol, barrier 207 ± 4 kJ/mol
From F/C(S)=N\C1C=COC=N1
- FC(=S)NC1C=COC=N1: reaction energy -60 ± 3 kJ/mol, barrier 124 ± 3 kJ/mol  ([1,3] hydrogen shift)
- F.S=C=NC1C=COC=N1: reaction energy -20 ± 3 kJ/mol, barrier 146 ± 3 kJ/mol  (loss of hydrogen fluoride)
- C#N.O=C/C=C/N=C(\F)S: reaction energy 49 ± 3 kJ/mol, barrier 168 ± 3 kJ/mol  (retro-[4+2] cycloaddition)
- C#C.O=C/N=C/N=C(\F)S: reaction energy 180 ± 3 kJ/mol, barrier 281 ± 3 kJ/mol  (retro-[4+2] cycloaddition)
From C=COC(=C)/C(O)=C/CSS
- C=COC(=C)C(=O)CCSS: reaction energy -21 ± 3 kJ/mol, barrier 138 ± 3 kJ/mol
- C=COC(=C)C(O)C1CS1=S: reaction energy 81 ± 3 kJ/mol, barrier 142 ± 3 kJ/mol
- C=COC(=C)C(=O)C=C.SS: reaction energy 79 ± 3 kJ/mol, barrier 158 ± 3 kJ/mol
- C=COC(=C)C(=O)C=C.S=[SH2]: reaction energy 190 ± 3 kJ/mol, barrier 204 ± 3 kJ/mol
- C=C1O[C@@H](C)[C@@H](CSS)C1=O: reaction energy -116 ± 3 kJ/mol, barrier 209 ± 3 kJ/mol
- C=C=C(O)C(CC=O)CSS: reaction energy 18 ± 3 kJ/mol, barrier 212 ± 3 kJ/mol  ([3,3] sigmatropic shift)
- C=C1OCCC(CSS)C1=O: reaction energy -98 ± 3 kJ/mol, barrier 227 ± 3 kJ/mol
- C=C1OCCO/C1=C\CSS: reaction energy -18 ± 3 kJ/mol, barrier 311 ± 3 kJ/mol
From FC1NO[SiH2]1
- [O-][SiH2]/[NH+]=C\F: reaction energy -174 ± 2 kJ/mol, barrier 110 ± 2 kJ/mol
- N=CF.O=[SiH2]: reaction energy -82 ± 2 kJ/mol, barrier 190 ± 8 kJ/mol  (retro-[2+2] cycloaddition)
- FC1[NH2+]O[SiH-]1: reaction energy 143 ± 2 kJ/mol, barrier 258 ± 1 kJ/mol  (hydrogen shift)